Reactions found by calculation (gas phase, no zero-point energy; reactants and products apart; closed-shell steps only)

reactant: ClC12CCN1[NH:4][CH2:3][S:2]C2=[O:1]
product: ClC1(C([OH:1])=[S:2])CCN1[N:4]=[CH2:3]
bonds: broken S2-C3, N4-H5; formed O1-H5
barrier: 1.50 ± 0.03 eV
reaction energy: 0.39 ± 0.03 eV

reactant: O=C1C2(Cl)CCN2[NH:3][CH2:2][S:1]1
product: O=C(C1(Cl)CCN1[N:3]=[CH2:2])[SH:1]
bonds: broken S1-C2, N3-H4; formed S1-H4
barrier: 1.69 ± 0.03 eV
reaction energy: 0.33 ± 0.03 eV

reactant: Cl[C:4]12CC[N:3]1[NH:2]CSC2=[O:1]
product: Cl/[C:4]1=C(\[OH:1])SC/[N:2]=[N:3]\CC1
bonds: broken N2-H5, N3-C4; formed O1-H5
barrier: 2.27 ± 0.03 eV
reaction energy: 0.64 ± 0.03 eV

reactant: O=C1SCN[N:1]2[CH2:2][CH2:3][C:4]12Cl
product: O=C1SCN[N:1]=[C:4]1Cl.[CH2:2]=[CH2:3]
bonds: broken N1-C2, C3-C4
barrier: 3.01 ± 0.09 eV
reaction energy: 0.61 ± 0.03 eV

reactant: O=[C:1]1C2(Cl)CCN2N[CH2:3][S:2]1
product: O=[CH:1]C1(Cl)CCN1N[CH:3]=[S:2]
bonds: broken C1-S2, C3-H4; formed C1-H4
barrier: 3.21 ± 0.03 eV
reaction energy: 0.41 ± 0.03 eV

reactant: C#C[CH2:3][CH2:2][PH:1]C(C)(C)C
product: C#C[CH3:3].CC(C)(C)[P:1]=[CH2:2]
bonds: broken P1-H4, C2-C3; formed C3-H4
barrier: 3.38 ± 0.09 eV
reaction energy: 0.98 ± 0.03 eV

reactant: CC(C)(C)P[CH2:1]C[C:2]#[CH:3]
product: CC(C)(C)P[CH:1]1C[C:2]1=[CH2:3]
bonds: broken C1-H4; formed C1-C2, C3-H4
barrier: 4.35 ± 0.03 eV
reaction energy: 0.10 ± 0.03 eV

reactant: BrC1C(=C=[CH2:1])C1=[CH2:2]
product: BrC1C(C#[CH:1])=C1[CH3:2]
bonds: broken C1-H3; formed C2-H3
barrier: 2.18 ± 0.02 eV
reaction energy: -0.20 ± 0.02 eV

reactant: C=C1C(=C=[CH2:1])[CH:2]1[Br:3]
product: C=C1C(C#[CH:1])=[CH:2]1.[BrH:3]
bonds: broken C1-H4, C2-Br3; formed Br3-H4
barrier: 2.49 ± 0.02 eV
reaction energy: 1.19 ± 0.02 eV

reactant: CC(/C(C)=C1/[CH2:2][C:3]1(C)F)=[CH2:1]
product: CC1=C(C)[CH2:1][C:3](C)(F)C1=[CH2:2]
bonds: broken C2-C3; formed C1-C3
barrier: 1.77 ± 0.09 eV
reaction energy: -1.74 ± 0.03 eV

reactant: C=C(C)/C(=C1/[CH2:2][C:3]1(C)F)[CH3:1]
product: C=C(C)C(/C([CH3:2])=[C:3](/C)F)=[CH2:1]
bonds: broken C1-H4, C2-C3; formed C2-H4
barrier: 2.37 ± 0.09 eV
reaction energy: -0.69 ± 0.03 eV

reactant: C=C(C)/C(C)=C1/C[C:1]1([CH3:2])[F:3]
product: C=C(C)/C(C)=C1/C[C:1]1=[CH2:2].[FH:3]
bonds: broken C1-F3, C2-H4; formed F3-H4
barrier: 2.78 ± 0.03 eV
reaction energy: 0.91 ± 0.03 eV

reactant: CC(/C(C)=C1/C[C:2]1(C)[F:3])=[CH2:1]
product: C/C(C1=[C:2](C)C1)=C(\C)[CH2:1][F:3]
bonds: broken C2-F3; formed C1-F3
barrier: 3.04 ± 0.03 eV
reaction energy: 0.65 ± 0.03 eV

reactant: OB(/C=C/C=[OH+:1])[OH:2]
product: OB(/C=C/C=[O:1])[OH2+:2]
bonds: broken O1-H3; formed O2-H3
barrier: 1.72 ± 0.02 eV
reaction energy: 0.94 ± 0.02 eV

reactant: OB(O)/[CH:1]=C/C=[OH+:2]
product: OB(O)[CH:1]1C=C[OH+:2]1
bonds: formed C1-O2
barrier: 1.94 ± 0.02 eV
reaction energy: 1.29 ± 0.02 eV

reactant: CC[PH:1][CH2:2][N+:3](=O)[O-:4]
product: CC[P:1]=[CH2:2].O=[N:3][OH:4]
bonds: broken P1-H5, C2-N3; formed O4-H5
barrier: 2.00 ± 0.02 eV
reaction energy: 0.84 ± 0.02 eV

reactant: CC[PH:1][CH2:2][N+](=O)[O-:3]
product: CC[PH:1][O:3][N+]([O-])=[CH2:2]
bonds: broken P1-C2; formed P1-O3
barrier: 2.24 ± 0.02 eV
reaction energy: 0.41 ± 0.02 eV

reactant: CC[PH:1]C[N+:2](=O)[O-:3]
product: CC[PH:1](C[N:2]=O)=[O:3]
bonds: broken N2-O3; formed P1-O3
barrier: 2.52 ± 0.09 eV
reaction energy: -1.31 ± 0.02 eV

reactant: CCP[CH2:1][N+](=O)[O-:2]
product: CCP/[CH:1]=[N+](/[O-])[OH:2]
bonds: broken C1-H3; formed O2-H3
barrier: 2.81 ± 0.02 eV
reaction energy: 0.62 ± 0.02 eV

reactant: CCP[CH2:1][N+:2](=O)[O-:3]
product: CCP[CH2:1][O:3][N:2]=O
bonds: broken C1-N2; formed C1-O3
barrier: 2.99 ± 0.02 eV
reaction energy: 0.29 ± 0.02 eV

reactant: C=CON1O[CH:4]=[CH:3]1.SS[CH:2]=C=C=[CH2:1]
product: C=CON1O[C@H:4]2[C@H:2](SS)C#C[CH2:1][C@@H:3]12
bonds: formed C1-C3, C2-C4
barrier: 1.23 ± 0.04 eV
reaction energy: -1.08 ± 0.04 eV

reactant: CC1CC/C(=[N:1]\C)[CH:2]=N1
product: CC1CCC([NH:1]C)=[C:2]=N1
bonds: broken C2-H3; formed N1-H3
barrier: 2.98 ± 0.03 eV
reaction energy: 1.78 ± 0.03 eV

reactant: CC[C@:1]1(N=[O:2])O[CH:3]=C[C@@H:4]1N
product: CC[C:1]1=N[O:2][CH:3](/C=[CH:4]\N)O1
bonds: broken C1-C4; formed O2-C3
barrier: 1.61 ± 0.03 eV
reaction energy: -0.93 ± 0.03 eV

reactant: CC[C@@:1]1(N=[O:2])[C@@H](N)[CH:4]=C[O:3]1
product: CC[C:1]1=N[O:2][C@H:4](C=[O:3])[C@@H]1N
bonds: broken C1-O3; formed O2-C4
barrier: 2.13 ± 0.09 eV
reaction energy: -0.92 ± 0.03 eV

reactant: C=C=CC1[CH:3]=[N:4]1.O=C=CC(=[CH2:1])[CH3:2]
product: C=C=C[C@@H]1[C@H:3]([CH2:1]C(C=C=O)=[CH2:2])[NH:4]1
bonds: broken C2-H5; formed C1-C3, H5-N4
barrier: 0.95 ± 0.04 eV
reaction energy: -1.33 ± 0.04 eV

reactant: C=[C:3]=[CH:4]C1C=N1.CC(C=[C:2]=O)=[CH2:1]
product: C=[C:3]1[CH2:1]C(C)=C[C:2](=O)[C@@H:4]1[C@@H]1C=N1
bonds: formed C1-C3, C2-C4
barrier: 0.98 ± 0.04 eV
reaction energy: -2.77 ± 0.04 eV

reactant: CC(C)(C)C[PH:1][CH2:2][OH:3]
product: CC(C)(C)C[P:1]=[CH2:2].[OH2:3]
bonds: broken P1-H4, C2-O3; formed O3-H4
barrier: 2.47 ± 0.02 eV
reaction energy: 0.40 ± 0.02 eV

reactant: CC(C)(C)C[PH:1][CH2:2][OH:3]
product: CC(C)(C)C[PH:1](=[CH2:2])[OH:3]
bonds: broken C2-O3; formed P1-O3
barrier: 2.87 ± 0.03 eV
reaction energy: -0.02 ± 0.02 eV

reactant: C[C:3](C)(C)[CH2:2][PH:1]CO
product: C[CH:3](C)C.OC[P:1]=[CH2:2]
bonds: broken P1-H4, C2-C3; formed C3-H4
barrier: 3.64 ± 0.03 eV
reaction energy: 1.10 ± 0.02 eV

reactant: C[C:5](C)(C)[CH2:2][PH:1][CH2:3][OH:4]
product: C[CH:5](C)C.[CH2:3]=[O:4].[PH:1]=[CH2:2]
bonds: broken P1-C3, C2-C5, O4-H6; formed C5-H6
barrier: 3.94 ± 0.02 eV
reaction energy: 1.95 ± 0.02 eV

reactant: CC(C)(C)CP[CH2:1][OH:2]
product: CC(C)(C)CP[CH:1]=[O:2].[H:3][H:4]
bonds: broken C1-H3, O2-H4; formed H3-H4
barrier: 4.10 ± 0.03 eV
reaction energy: 1.07 ± 0.02 eV

reactant: C[C:2](C)([CH2:1]PCO)[CH3:3]
product: C[C:2](C)=[CH2:3].OCP[CH3:1]
bonds: broken C1-C2, C3-H4; formed C1-H4
barrier: 4.69 ± 0.03 eV
reaction energy: 0.94 ± 0.02 eV

reactant: Br/C=[CH:1]/C=[OH+:2]
product: Br[CH+][CH2:1]C=[O:2]
bonds: broken O2-H3; formed C1-H3
barrier: 2.56 ± 0.02 eV
reaction energy: 1.32 ± 0.02 eV